Computed reactions, easiest found (gas phase, electronic energies; relative to the pair in contact; products in contact; closed-shell steps only)

Reactions of CSC(=O)CCc1ccccc1.[Br-]
1. CBr.O=C([S-])CCc1ccccc1; Ea = 66.2 ± 0.9 kcal/mol   reaction energy 19.3 ± 0.9 kcal/mol  (substitution at carbon)
2. BrCc1ccccc1.C=C([O-])SC; Ea = 83.3 ± 2.2 kcal/mol   reaction energy 45.7 ± 1.0 kcal/mol  (substitution at carbon)